Hydrogen transfer between molecules, calculated (electronic energies, gas phase; relative to separate molecules; products in contact)

barrier, reaction energy in kcal/mol
CS(=O)(=O)Cl.[CH2-][S+](C)C → C=S(=O)([O-])Cl.C[S+](C)C: 7 ± 1, -4 ± 1
N#CNC=O.OC1=NNCC1 → N#C/N=C\[O-].OC1=N[NH2+]CC1: 11 ± 1, -9 ± 1
NC1(N)OC1O.O=c1[nH]c(F)no1 → N[C@@]1([NH3+])O[C@H]1O.[O-]c1nc(F)no1: 13 ± 1, +9 ± 1
C#CCC(=O)F.C=N/C(F)=C\N → C#C/C=C(\[O-])F.C/N=C(\F)C=[NH2+]: 34 ± 2, +29 ± 2
C#COCN=O.C=CC(=N)CO → C#COC=[N+]=O.C/C=C(\[NH-])CO: 43 ± 2, +29 ± 2